[2+2] cycloaddition, calculated barrier and reaction energy (gas phase, electronic energies; relative to separate molecules; machine-learned potential)

barrier, reaction energy in kcal/mol
C=P(C)(C)C.N#C/C=C\CCl>>CP1(C)(C)CC(CCl)C1C#N  6.7 ± 0.8  -21.1 ± 0.8
COC=C=O.O=CC=C=S>>COC1S/C(=C/C=O)C1=O  8.0 ± 0.7  -43.2 ± 0.7
C=P(C)(C)C.CC/C=C/C#N>>CCC1CP(C)(C)(C)C1C#N  8.2 ± 0.8  -17.8 ± 0.8
C=P(C)(C)C.N#C/C=C\CN>>CP1(C)(C)CC(CN)C1C#N  8.9 ± 0.8  -17.7 ± 0.8
C=P(C)(C)C.N#C/C=C\B(O)O>>CP1(C)(C)CC(B(O)O)C1C#N  16.5 ± 0.9  -11.5 ± 0.8
C=P.N#C/C=C\C=O>>N#C[C@H]1CP[C@H]1C=O  27.4 ± 2.1  -29.4 ± 0.6
C=C/C=C\OC.N#C/C=C\Cl>>CO/C=C\[C@H]1C[C@@H](Cl)[C@H]1C#N  28.1 ± 2.1  -21.9 ± 0.8
C=C/C=C\OC.N#C/C=C\Cl>>CO/C=C\[C@H]1C[C@H](Cl)[C@H]1C#N  29.0 ± 2.1  -22.2 ± 0.8
C=CN(C)C.CS/C=C/C#N>>CS[C@H]1[C@H](C#N)C[C@H]1N(C)C  38.8 ± 2.1  -17.6 ± 0.8
C=CC#N.C=CC(=C)OC>>C=C(OC)[C@@H]1C[C@@H](C#N)C1  40.8 ± 2.1  -21.4 ± 0.7
C#[N+][O-].N#C/C=C\O>>[CH]N1O[C@H](O)[C@@H]1C#N  51.6 ± 0.6  24.8 ± 0.6
C#[N+][O-].CC(C)/C=C/C#N>>[CH]N1O[C@H](C(C)C)[C@H]1C#N  52.0 ± 0.7  23.3 ± 0.7